Computed reactions, easiest found (electronic energies, gas phase; relative to separate molecules; products apart, ions in contact; closed-shell steps only; from a machine-learned potential)

C=C1[C@@H]2C[C@H]1NO2
* C=CC(=C)/C=[NH+]\[O-], barrier 144 ± 2 kJ/mol, reaction energy -76 ± 2 kJ/mol
* C=C=CC/C=[NH+]\[O-], barrier 240 ± 9 kJ/mol, reaction energy -7 ± 2 kJ/mol
* C=CC1CC=NO1, barrier 263 ± 2 kJ/mol, reaction energy -141 ± 2 kJ/mol


C1CC12CON2.C=C(Cl)OCC
* CCO[C@@]1(Cl)CC[C@@]2(CON2)C1, barrier 249 ± 9 kJ/mol, reaction energy -231 ± 4 kJ/mol


CC1(C)C(F)=NOC1NO
* CC(C)(/C=N/O)/C(F)=N\O, barrier 208 ± 3 kJ/mol, reaction energy 6 ± 3 kJ/mol
* CC(C)(/C=N/O)C(F)N=O, barrier 249 ± 3 kJ/mol, reaction energy 65 ± 3 kJ/mol
* CC1(C)C(=N)ON=C1F.O, barrier 265 ± 3 kJ/mol, reaction energy -153 ± 3 kJ/mol  (loss of water)
* CC(C)(C=N)C(F)=[N+]=O.[OH-], barrier 288 ± 9 kJ/mol, reaction energy 247 ± 9 kJ/mol  (loss of hydroxide)